Isomers, calculated energies in kcal/mol (gas phase, electronic energies; best shapes found; ±0.5 kcal/mol)

isomer,energy
CCC/N=C/CCS,0.0
CC/C=N/CCCS,0.2
C/C=C\C(N)CCS,2.6
CC[C@@H]1N[C@H]1CCS,9.8
CC/C=[NH+]/[CH-]CCS,34.1

---

isomer,energy
C/C(S)=C(/O)C=S,0.0
CC(S)C(=O)C=S,5.3
C[C@@H]1S[C@]1(O)C=S,7.9
CC(O)(C=S)C=S,14.0
C=CC(O)(S)C=S,17.3
C=CS/C(O)=C\S,18.9
CC(S)C(O)=C=S,21.0